Computed activation energies (gas phase, electronic energies)

{
  "reactant": "CC(=O)NC(=O)CC(=O)C1CC1",
  "reactions_kcal_mol": [
    {
      "product": "C/C(O)=[NH+]/C(=O)/C=C(\\[O-])C1CC1",
      "barrier": 32.8,
      "error": 0.8,
      "type": "[1,5] hydrogen shift"
    },
    {
      "product": "CC(=O)/N=C(/O)CC(=O)C1CC1",
      "barrier": 46.1,
      "error": 0.8,
      "type": "[1,3] hydrogen shift"
    },
    {
      "product": "CC(N)=O.O=C=CC(=O)C1CC1",
      "barrier": 70.5,
      "error": 0.8
    },
    {
      "product": "C=C(O)NC(C)=O.O=C=C1CC1",
      "barrier": 76.5,
      "error": 0.8
    },
    {
      "product": "C.O=C=NC(=O)CC(=O)C1CC1",
      "barrier": 91.5,
      "error": 0.8,
      "type": "loss of methane"
    }
  ]
}
{
  "reactant": "O=C(F)CC(=O)CO",
  "reactions_kcal_mol": [
    {
      "product": "F.O=C1COC(=O)C1",
      "barrier": 35.1,
      "error": 0.6,
      "type": "loss of hydrogen fluoride"
    },
    {
      "product": "O=C1COC(O)(F)C1",
      "barrier": 42.5,
      "error": 0.6
    },
    {
      "product": "F.O=C=CC(=O)CO",
      "barrier": 57.4,
      "error": 0.6,
      "type": "loss of hydrogen fluoride"
    },
    {
      "product": "O=C(F)/C=C(\\O)CO",
      "barrier": 60.9,
      "error": 0.6,
      "type": "[1,3] hydrogen shift"
    },
    {
      "product": "O/C=C1/CC(O)(F)O1",
      "barrier": 69.5,
      "error": 0.6
    },
    {
      "product": "O=C(F)C/C(O)=C\\O",
      "barrier": 72.2,
      "error": 0.6,
      "type": "[1,3] hydrogen shift"
    }
  ]
}
{
  "reactant": "CC#CC(=O)CC(=O)Cl",
  "reactions_kcal_mol": [
    {
      "product": "CC#CC(=O)C=C=O.Cl",
      "barrier": 44.5,
      "error": 0.6,
      "type": "loss of hydrogen chloride"
    },
    {
      "product": "C=C(Cl)OC(C)=C=C=O",
      "barrier": 44.7,
      "error": 0.6,
      "type": "[3,3] sigmatropic shift"
    },
    {
      "product": "CC#C/C(O)=C\\C(=O)Cl",
      "barrier": 57.1,
      "error": 0.6,
      "type": "[1,3] hydrogen shift"
    },
    {
      "product": "C=C=C=C(O)CC(=O)Cl",
      "barrier": 62.6,
      "error": 0.6,
      "type": "[1,5] hydrogen shift"
    },
    {
      "product": "CC1=C(Cl)C(=O)CC1=O",
      "barrier": 67.1,
      "error": 0.6
    },
    {
      "product": "CC#CC(=O)/C=C(\\O)Cl",
      "barrier": 68.3,
      "error": 0.6,
      "type": "[1,3] hydrogen shift"
    },
    {
      "product": "C#CC.O=C=CC(=O)Cl",
      "barrier": 71.5,
      "error": 0.6
    },
    {
      "product": "CC#CC(=O)CCl.[C-]#[O+]",
      "barrier": 86.0,
      "error": 0.6,
      "type": "loss of carbon monoxide"
    }
  ]
}
{
  "reactant": "C=CCC(=O)CC(=O)CC#N",
  "reactions_kcal_mol": [
    {
      "product": "N#CCC1(O)CC=CC(=O)C1",
      "barrier": 51.2,
      "error": 0.8
    },
    {
      "product": "N#CCC1=CC(=O)CCCO1",
      "barrier": 52.4,
      "error": 0.8
    },
    {
      "product": "C=CC/C(O)=C\\C(=O)CC#N",
      "barrier": 58.8,
      "error": 0.8,
      "type": "[1,3] hydrogen shift"
    },
    {
      "product": "C=CC.N#CCC(=O)C=C=O",
      "barrier": 60.1,
      "error": 0.8,
      "type": "loss of propene"
    },
    {
      "product": "C=CCC(=O)C/C(O)=C\\C#N",
      "barrier": 65.0,
      "error": 0.8,
      "type": "[1,3] hydrogen shift"
    },
    {
      "product": "C=C=N.C=CCC(=O)C=C=O",
      "barrier": 67.7,
      "error": 0.8
    },
    {
      "product": "C=CCC(=O)C=C=O.CC#N",
      "barrier": 90.6,
      "error": 0.8
    },
    {
      "product": "C=CCC(C)=O.N#CC=C=O",
      "barrier": 91.2,
      "error": 0.8
    }
  ]
}
{
  "reactant": "O=CC(=O)CC(=O)CC(=O)O",
  "reactions_kcal_mol": [
    {
      "product": "C=C(O)CC(=O)C=O.O=C=O",
      "barrier": 30.4,
      "error": 0.5,
      "type": "loss of carbon dioxide"
    },
    {
      "product": "O=CC1(O)CC(=O)C=C(O)O1",
      "barrier": 36.4,
      "error": 0.5
    },
    {
      "product": "O=C(O)/C=C1\\CC(=O)C(O)O1",
      "barrier": 43.6,
      "error": 0.5
    },
    {
      "product": "O=C(O)CC1=CC(=O)C(O)O1",
      "barrier": 45.3,
      "error": 0.5
    },
    {
      "product": "O=C(O)/C=C1/CC(=O)C(O)O1",
      "barrier": 47.7,
      "error": 0.4
    },
    {
      "product": "O=CC(=O)C/C(O)=C\\C(=O)O",
      "barrier": 59.0,
      "error": 0.5,
      "type": "[1,3] hydrogen shift"
    },
    {
      "product": "O=C(O)CC(=O)C[C]O.[C-]#[O+]",
      "barrier": 65.2,
      "error": 0.4,
      "type": "loss of carbon monoxide"
    },
    {
      "product": "CC(=O)CC(=O)OC(=O)C=O",
      "barrier": 84.5,
      "error": 0.4
    }
  ]
}
{
  "reactant": "CCC(=O)CC(=O)C(N)=O",
  "reactions_kcal_mol": [
    {
      "product": "CCC1=CC(=O)C(N)(O)O1",
      "barrier": 39.7,
      "error": 0.7
    },
    {
      "product": "C/C=C1\\CC(=O)C(N)(O)O1",
      "barrier": 50.2,
      "error": 0.7
    },
    {
      "product": "CCC(=O)CC(=O)C(=N)O",
      "barrier": 52.4,
      "error": 0.7,
      "type": "[1,3] hydrogen shift"
    },
    {
      "product": "CCC(=O)CC1(O)OC1=N",
      "barrier": 54.7,
      "error": 0.7
    },
    {
      "product": "CCC1(O)CC(=O)C(=N)O1",
      "barrier": 55.0,
      "error": 0.7
    },
    {
      "product": "CCC1(O)CC(=O)C(=O)N1",
      "barrier": 58.0,
      "error": 0.7
    },
    {
      "product": "C/C=C1/CC(O)(C(N)=O)O1",
      "barrier": 65.3,
      "error": 0.7
    },
    {
      "product": "CCC(=O)/C=C(/O)C(N)=O",
      "barrier": 69.0,
      "error": 0.7,
      "type": "[1,3] hydrogen shift"
    },
    {
      "product": "C/C=C(/O)CC(=O)C(N)=O",
      "barrier": 71.2,
      "error": 0.7,
      "type": "[1,3] hydrogen shift"
    }
  ]
}
{
  "reactant": "NC(=O)C(=O)CC(=O)OC(F)(F)F",
  "reactions_kcal_mol": [
    {
      "product": "NC(=O)C(=O)/C=C(\\O)OC(F)(F)F",
      "barrier": 36.9,
      "error": 0.9
    },
    {
      "product": "NC(=O)C(=O)CC(=O)F.O=C(F)F",
      "barrier": 45.8,
      "error": 0.9
    },
    {
      "product": "O=C1CC(O)(OC(F)(F)F)NC1=O",
      "barrier": 60.1,
      "error": 0.9
    },
    {
      "product": "N=C1OC(O)(OC(F)(F)F)CC1=O",
      "barrier": 65.3,
      "error": 0.9
    }
  ]
}
{
  "reactant": "O=C(F)CC(=O)[N+](=O)[O-]",
  "reactions_kcal_mol": [
    {
      "product": "O=NOC(=O)CC(=O)F",
      "barrier": 30.2,
      "error": 0.6,
      "type": "[1,2] shift of a group"
    },
    {
      "product": "O=C=CC(=O)F.O=NO",
      "barrier": 35.5,
      "error": 0.6
    },
    {
      "product": "C=C=O.O=NOC(=O)F",
      "barrier": 42.5,
      "error": 0.7,
      "type": "loss of ketene"
    }
  ]
}